Addition, calculated (gas phase, electronic energies; relative to separate molecules; closed-shell steps only; ±0.8 kcal/mol)

(reaction energy, barrier; kcal/mol)
- C=C(C)CC(=O)Cl.NO → CC(CON)CC(=O)Cl: -15.4, 52.7
- C=CC=C.NCCC(=O)Cl → C=C=CCC(O)(Cl)CCN: 2.4, 46.4
- C=P.O=C(Cl)CCc1ccccc1 → CPC1C=CC=C/C1=C/CC(=O)Cl: -1.6, 27.2
- O=C(Cl)Cc1cccs1.S → OC(S)(Cl)Cc1cccs1: -3.1, 43.5
- C=CC(=C)C.N#CCCC(=O)Cl → C=C(C)C(C)O/C(Cl)=C\CC#N: 4.4, 37.9
- C=CCC(=O)Cl.FC[C@H]1C[C@H]1S → C[C@@H](CC(=O)Cl)S[C@@H]1C[C@@H]1CF: -24.9, 48.1
- COc1ccc(CC(=O)Cl)cc1.[SiH4] → COc1ccc(CC(Cl)O[SiH3])cc1: -34.4, 39.0
- C=CO.O=C(Cl)CCl → CC(O)O/C(Cl)=C/Cl: -3.3, 33.8
- O=C(Cl)CC1CCC1.c1ccncc1 → O=C(Cl)CC1(C2C=CCC=N2)CCC1: 7.1, 75.0
- C#N.O=C(Cl)Cc1ccc(Cl)cc1 → N=CC1(CC(=O)Cl)C=C=C(Cl)C=C1: 67.7, 99.5
- C#CCCC(=O)Cl.C=CO → C=C(CC=O)CCC(=O)Cl: -44.7, 28.3
- O=C(Cl)Cc1ccc(F)cc1.O=CO → O=C(Cl)C[C@@H]1C=C[C@@](F)(C(=O)O)C=C1: 10.2, 62.0
- C=CC=C.NCCC(=O)Cl → C=CC(C)O/C(Cl)=C\CN: 5.9, 44.7
- C[SiH2]C=C=N.O=C=CNS → C[SiH2]C=C=N/C(O)=C/NS: -23.3, 27.0
- CBC.O=C(Cl)CCCl → CB(C)OC(Cl)CCCl: -49.2, 9.7
- O=C(Cl)CCF.Oc1ccccc1 → O=C(Cl)[C@H](CF)[C@H]1C=CCC=C1O: 11.3, 71.1
- C=COC.O=C(Cl)CC(F)(F)F → COC(C)O/C(Cl)=C\C(F)(F)F: -0.8, 30.8
- O=C(Cl)CCF.c1ccncc1 → FC/C=C(/Cl)OC1C=CC=NC1: 36.6, 60.0
- BrC1=NC=NC1.NC(=O)/C=C/Cl → NC(=O)[C@H](CCl)[C@@H]1N=CC(Br)=N1: -27.1, 30.5
- C=C/C=C/OC.O=C(Cl)Cc1cccs1 → CO/C=C/[C@H](C)[C@@H]1C=CS/C1=C\C(=O)Cl: -10.0, 33.1
- C=NC1C=NC1.CN/C(N)=C\P → C=N[C@H]1CN[C@@H]1[C@H](P)/C(N)=N/C: -31.8, 15.4
- C=CCCC(=O)Cl.CBC → CB(C)CCCCC(=O)Cl: -33.4, 0.6
- C=C(N)COP.OC(P)CF → N[C@H](COP)CO[C@H](P)CF: -7.2, 63.7
- C=C/C=C/OC.CC(=O)Cl → C/C=C\C(CC(=O)Cl)OC: -17.4, 48.6
- NO.O=C(Cl)CC(F)F → ONC(O)(Cl)CC(F)F: -6.9, 32.1